Calculated relative energies of isomers, kJ/mol (electronic energies, gas phase; best shapes found; machine-learned potential)

C[C@H](O)[C@H](C)C(=O)O < C[C@H]1C[C@@H](O)O[C@H]1O < C[C@H]1[C@@H](O)CO[C@H]1O < C[C@H](C=O)[C@@H](O)CO < CO[C@@H](O)[C@@H](C)C=O < C/C(=C/O)C(O)CO
0, 58 ± 1, 85 ± 1, 115 ± 1, 128 ± 1, 149 ± 1

COC[SiH](O)O/C(F)=C(/C)Cl < CO[C@H]1O[C@@](F)([C@@H](C)Cl)[Si@H]1O < COC(O/C(F)=C(/C)Cl)[SiH2]O
0, 119 ± 3, 171 ± 3